Isomers by computed energy, kcal/mol (gas phase, electronic energies; best shapes found; machine-learned potential)

C=C([O-])/C=C/CC  0.0
C=CC/C=C(\C)[O-]  6.9 ± 0.3
C/C([O-])=C\C1CC1  12.5 ± 0.3
C=C/C=C\C(C)[O-]  22.0 ± 0.3
[CH2-]/C(O)=C\C1CC1  38.7 ± 0.3
C/C(O)=[C-]\C1CC1  48.2 ± 0.3
C/C(O)=C\C1[CH-]C1  60.9 ± 0.3

FP(Cl)C1=CSC1  0.0
FC1=CSCP1Cl  9.4 ± 0.5
FC1(C=S)CP1Cl  28.4 ± 0.5
F/C(=P\Cl)C1CS1  29.6 ± 0.5
FC1=PCSC1Cl  31.0 ± 0.5
C=C(F)P(Cl)C=S  31.9 ± 0.5
FC1=CSC(Cl)P1  34.1 ± 0.5
C=P1(Cl)SC=C1F  46.7 ± 0.5
F/C(C=S)=P/CCl  50.3 ± 0.5
FC1[C]SCP1Cl  51.5 ± 0.5

Fc1c[nH]c(S)c1  0.0
FC1=CN=C(S)C1  12.5 ± 0.5
Fc1ccn(S)c1  14.3 ± 0.5
FC1=CC(S)N=C1  15.0 ± 0.5
FC1=CN=CC1S  19.4 ± 0.5
FC1=CC([S-])[NH+]=C1  36.4 ± 0.5

O=C1C=NO[SiH2]1  0.0
O=C=C[SiH2]N=O  32.5 ± 2.0
O=NC1[SiH2]C1=O  72.1 ± 0.5

N#CCN/C(Cl)=C/S  0.0
CNC(Cl)(C#N)C=S  3.9 ± 0.6
N=C1CNC1(Cl)C=S  18.5 ± 0.6
N=C=CN/C(Cl)=C\S  25.5 ± 0.6
N[C@]12CN1[C@@]2(Cl)C=S  39.3 ± 0.6
N=C1C=[NH+]C1(Cl)C[S-]  57.5 ± 2.1

C=C1NC(=O)[Si@H]2N[C@@H]12  0.0
C=C(N=C=O)C1N[SiH2]1  9.2 ± 0.6
C=C1N=C(O)[Si@H]2N[C@@H]12  10.4 ± 0.6
C=C(/N=C/O)C1[NH+]=[Si-]1  18.7 ± 0.6

C=CCO[SiH](F)C=N  0.0
F[C@@H]1CO[Si@]2(CN2)C1  28.1 ± 0.6
N=C[Si@H]1C[C@H](F)CO1  28.8 ± 0.6
C[C@H](F)CO[Si@H]1C=N1  50.7 ± 0.6

C=C1SCCC12OB2C  0.0
C=C1SCCC(=O)B1C  11.4 ± 0.6
C=C1SCC=C(O)B1C  11.9 ± 0.6
C=C1S[C@H]2C[C@@]2(O)B1C  24.6 ± 0.6
C=[B-]1C(=O)CC[S+]=C1C  30.5 ± 0.7
C#CB(C)C(=O)CCS  40.0 ± 0.6

C/C(O)=C1\NCCCO1  0.0
C=N/C(OCC)=C(\C)O  15.8 ± 0.6
CC(O)=C=NCCCO  23.8 ± 0.6

CC/C=C(/C)[O-]  0.0
[CH2-]/C(O)=C/CC  32.0 ± 0.3
CC/[C-]=C(/C)O  41.4 ± 0.3